Computed barriers and reaction energies (electronic energies, gas phase; products apart; closed-shell steps only)

F/C(=N/S)C(C=[NH:1])=[S:2]>>F/C(=N/S)C1=C[NH:1][S:2]1
formed N1–S2
Ea = 40.3 ± 2.1 kcal/mol, ΔE = 11.5 ± 0.6 kcal/mol

F/C(=N/S)[C:3]([CH:2]=[NH:1])=[S:4]>>F/C(=N/S)[C@@:3]12[NH:1][C@@H:2]1[S:4]2
formed N1–C3, C2–S4
Ea = 51.6 ± 0.6 kcal/mol, ΔE = 37.3 ± 0.6 kcal/mol

F/C(=N/S)[C:2](C=[NH:1])=[S:3]>>F/C(=N/S)[C:2]1([SH:3])C=[N:1]1
broken N1–H4; formed N1–C2, S3–H4
Ea = 72.0 ± 0.6 kcal/mol, ΔE = 23.1 ± 0.6 kcal/mol

N=[CH:1]C(=[S:2])/[C:3](F)=N\[SH:4]>>N=[C:1]=C1[S:2][SH:4]=N[CH:3]1F
broken C1–H5; formed S2–S4, C3–H5
Ea = 76.7 ± 0.6 kcal/mol, ΔE = 27.3 ± 0.6 kcal/mol


C[C@@H:1]1[C@@H:2](C)[N:3](C)[C@H:4]1Cl>>C/[CH:1]=[CH:4]/Cl.C/[CH:2]=[N:3]\C
broken C1–C2, N3–C4
Ea = 67.6 ± 2.1 kcal/mol, ΔE = 21.4 ± 0.6 kcal/mol